Calculated reaction energies (electronic energies, gas phase; products apart; closed-shell steps only; machine-learned potential, ±0.6 kcal/mol)

product, reaction energy (kcal/mol)

COC(O)(CCN)c1ccccc1
C=O.NCC/C(O)=C1/C=CC=CC1	41  (loss of formaldehyde)
COC(=O)CCN.c1ccccc1	-4
CO[C@]1(CCN)O[C@@]12C=CC=CC2	42
CO[C@]1(O)CCN[C@@]12C=CC=CC2	23
C=N.COC(C)(O)c1ccccc1	20

---

C=C[C@](C)(F)[C@@H](F)CC
C=CC(=C)C(F)CC.F	14  (loss of hydrogen fluoride)
C=C/C(C)=C(/F)CC.F	11  (loss of hydrogen fluoride)
C=CC(C)(F)/C=C\C.F	17  (loss of hydrogen fluoride)
C=C=C(C)C(F)CC.F	26  (loss of hydrogen fluoride)
C[C@@H]1CC[C@](C)(F)[C@H]1F	-18

---

NC(Cl)(Br)SCO
Br.N=C(Cl)SCO	9  (loss of hydrogen bromide)
Cl.N=C(Br)SCO	2  (loss of hydrogen chloride)
NC(Cl)(CO)SBr	-8
C=O.NC(S)(Cl)Br	20  (loss of formaldehyde)

---

C=C(SCF)C(S)N=O
C=C(SCF)C([S-])[NH+]=O	14  ([1,3] hydrogen shift)
C=C(SCF)/C(S)=[NH+]\[O-]	-9  ([1,2] hydrogen shift)
C#CSCF.O/N=C\S	20
C=C(SCF)/C(S)=N\O	-17  ([1,3] hydrogen shift)
C=C(F)C(S)N=O.C=S	25

---

CC(C)=C(CO)C(C)S
C=C(C)/C(=C\C)CO.S	20  (loss of hydrogen sulfide)
CC(C)[C@]1([C@H](C)S)CO1	8

---

CCC(C)(C)COC=O
CCC(C)(C)CO.[C-]#[O+]	13  (loss of carbon monoxide)
CC(C)(CO)CCC=O	12
CC[C@]1(C)CO[C@@H](O)C1	5
C=C(C)CC.COC=O	25
CCC(C)(CO)CC=O	14
CC1OCOCC1(C)C	11